Isomers by computed energy, kcal/mol (gas phase, no zero-point energy; best shapes found; ±0.5 kcal/mol)

isomer,energy
CC1=C(C#N)CS1,0.0
C=C(C#N)C(C)=S,2.7
C=C=C(C#N)CS,21.6

isomer,energy
CN1SC=NNC2(CC2)C1O,0.0
CN(S/C=N\N)C(O)C1=CC1,41.0
CN(SCN=N)C(O)C1=CC1,48.6

isomer,energy
C#C[C@H]1CNC(=O)S[C@H]1C,0.0
C#CC(=C)C(C)SC(N)=O,7.9
C#C[C@H]1CN=C(O)S[C@H]1C,9.9
C#C[C@@H](CN=C=O)[C@H](C)S,11.5
C=C=CC(C)SC(=O)N=C,22.5

isomer,energy
C=C/N=C\C(C)CC,0.0
C=C=NCC(C)CC,5.6
C#C[C@@H](N)[C@H](C)CC,14.0
C=C1N[C@H]1[C@H](C)CC,18.2
C=C1[NH2+][C-]1C(C)CC,61.5

isomer,energy
[SiH3]OC1C=CCC1,0.0
C=C/C=C(\C)O[SiH3],8.6
C=C(/C=C\C)O[SiH3],12.3
CC1(O[SiH3])C=CC1,21.5
C/C=C/C1(C)O[SiH2]1,23.9
C/C=C\C1(C)O[SiH2]1,26.2

isomer,energy
NC(=O)/C=C\S,0.0
NC(=O)C1CS1,0.9
N/C(O)=C/C=S,3.1
C=C(S)C(N)=O,3.3
N=C(O)C1CS1,13.7
C=[S+]/C=C(/N)[O-],31.7
N/C(O)=C1/CS1,35.5

isomer,energy
CC[C@H]1CN(O)[C@](C)(F)[C@H]1C,0.0
CC/C=C(/C)C(C)(F)N(C)O,19.1
CC/C=C(/C)C(C)(F)[NH+](C)[O-],37.8

isomer,energy
CNC1=NC(C)CC1(O)O,0.0
CN/C(=N/C(C)C)C(=O)O,0.1
C=CCC(O)(O)C(=N)NC,14.4
CN=C=NC(C)CC(O)O,22.8

isomer,energy
O=C(S)C(=O)CO,0.0
O=C(S)C1(O)CO1,17.3
OC(=S)C1(O)CO1,19.8
O[C@]1(S)O[C@]12CO2,54.4

isomer,energy
C=CSB(O)O,0.0
OB(O)C1CS1,4.4
O[B-](O)=CC=[SH+],6.4
OB1OC1CS,42.0